Ring closure (ring of 4), calculated (gas phase, no zero-point energy; closed-shell steps only)

(barrier, reaction energy; kJ/mol)
C=NC=C=NC(N)O → NC(O)/N=C1/C=NC1: 123 ± 2, -24 ± 2
C=NC(=S)C1=C(OC)N1 → C=NC1=C2NC2(OC)S1: 137 ± 3, 96 ± 3
C=C(N)/N=C(/CC)C(C)F → CC[C@@]1([C@H](C)F)CC(N)=N1: 150 ± 3, -18 ± 3
C/C(=C/N=O)CBr → CC1(CBr)C=NO1: 154 ± 2, -7 ± 2
C=C/N=N/C(Cl)(Cl)OC → COC(Cl)(Cl)N1CC=N1: 162 ± 3, 22 ± 3
C=CC(=S)OCOC → COCOC1=CCS1: 163 ± 2, 61 ± 2
C=C/C(=C\CC)N(C)O → CCC1CC=C1N(C)O: 192 ± 3, 21 ± 3
CN/N=C(F)/N=N\F → CNN1C(F)=NN1F: 193 ± 2, 144 ± 2
OCC1C=CC=C=N1 → OC[C@@H]1N=C2C=C[C@H]21: 219 ± 2, 116 ± 2
C/C=C1/CCCC(C)C1=O → C[C@@H]1CCCC2=C1O[C@H]2C: 234 ± 2, 116 ± 2
C#CC(=S)OCSC → CSCOC1=C=CS1: 235 ± 2, 227 ± 2
C=C(C=O)C(=O)O → O=CC1=C(O)OC1: 248 ± 1, 141 ± 1